Lowest calculated barriers found (gas phase, electronic energies; closed-shell steps only; machine-learned potential, ±0.7 kcal/mol)

**CCC1=C(Cl)CC=CC1N**

| product | barrier (kcal/mol) | reaction energy (kcal/mol) | kind |
|---|---|---|---|
| CCC1=C(Cl)CC[C@H]2N[C@@H]12 | 79.5 | 11.2 |  |